Calculated reactions, lowest barriers found (gas phase, no zero-point energy; products apart; machine-learned potential)

product, barrier, reaction energy (eV)

From OC1CCSP1C#CCl
O=CCCSP=C=CCl	1.42 ± 0.03	+0.12 ± 0.03
OC(CC=S)P=C=CCl	2.05 ± 0.03	+1.09 ± 0.03
O=CCCSPC#CCl	2.27 ± 0.03	+0.61 ± 0.03
OC1CCSP=C=C1Cl	2.46 ± 0.09	+0.02 ± 0.03
O/C=C\CSP=C=CCl	2.64 ± 0.03	+0.40 ± 0.03
OP1SCCC1C#CCl	3.02 ± 0.03	-0.87 ± 0.03
CCSP(C#CCl)C=O	3.83 ± 0.03	+0.51 ± 0.03

From C=NCC(Cl)(Br)OC
C=N/C=C(\Br)OC.Cl	1.77 ± 0.02	+0.74 ± 0.02
CN(CCl)CC(=O)Br	2.81 ± 0.02	-1.03 ± 0.02
C=NCC(=O)Cl.CBr	2.86 ± 0.03	-0.16 ± 0.02
C=N/C=C(/Cl)Br.CO	3.38 ± 0.02	+0.92 ± 0.02
C=NCC.O=C(Cl)Br	3.50 ± 0.03	-0.07 ± 0.02

From CC(=O)C(C)/N=C(/C)O
CC(=O)N1[C@H](C)[C@]1(C)O	1.11 ± 0.03	+0.63 ± 0.03
CC1=N[C@H](C)[C@](C)(O)O1	1.79 ± 0.03	-0.25 ± 0.03
CC(=O)/N=C(\C)C(C)=O.[H][H]	2.49 ± 0.03	+1.18 ± 0.03
C/C=N/C(C)=O.CC=O	2.52 ± 0.03	+0.97 ± 0.03
C.CC(=O)/C=N/C(C)=O	2.70 ± 0.03	+0.75 ± 0.03
C=C(O)NC(C)C(C)=O	2.89 ± 0.03	+0.60 ± 0.03
C.CC1=NC(C)C(=O)O1	3.00 ± 0.03	-0.15 ± 0.03